Easiest reactions found, calculated (gas phase, electronic energies; products apart; ±0.7 kcal/mol)

{"reactant": "O=C=CC1(CO)CCNC1", "reactions_kcal_mol": [{"product": "OCC12C=C(O)N(CC1)C2", "barrier": 40.6, "reaction_energy": 3.5}, {"product": "OC1=CC2(CCNC2)CO1", "barrier": 45.0, "reaction_energy": -7.1}, {"product": "O=C1CC2(CCNC2)CO1", "barrier": 49.5, "reaction_energy": -30.4}, {"product": "C#CO.OCC1=CCNC1", "barrier": 77.5, "reaction_energy": 57.8}, {"product": "C#CO.O/C=C1/CCNC1", "barrier": 78.0, "reaction_energy": 55.4}, {"product": "C=O.O=C=CC1CCNC1", "barrier": 97.5, "reaction_energy": 23.6, "type": "loss of formaldehyde"}]}